Loss of ethanol: 6 computed examples (gas phase, electronic energies; products apart; closed-shell steps only; ±0.7 kcal/mol)

barrier, reaction energy in kcal/mol
CCO[C@](C)(F)[Si@H](C)[SiH3] | C=C(F)[SiH](C)[SiH3].CCO | 71.5 | 22.0
CCOC(C)(Cl)NN(C)C | C/C(Cl)=N\N(C)C.CCO | 62.3 | 15.5
CCO[C@]1(F)O[C@@H]1N | CCO.N=CC(=O)F | 21.8 | -3.6
CCOC(C)(C#CN)C=O | CC(=C=C=N)C=O.CCO | 59.2 | 12.5
CCOC(C)(Cl)NN(C)C | C/C(Cl)=N/N(C)C.CCO | 59.3 | 12.9
C=C(OCC)/C(=C\O)CC | C=C=C(C=O)CC.CCO | 45.8 | 26.3